[R]C=CO with hydroxyborane (addition): computed barriers for 9 substituents R (electronic energies, gas phase; relative to separate molecules; lowest routes found; machine-learned potential, ±2 kJ/mol)

R = trifluoromethyl: BO.O/C=C/C(F)(F)F → OBC(CO)C(F)(F)F

| R | barrier relative to R = H (kJ/mol) | reaction energy (kJ/mol) |
|---|---|---|
| methyl | -22 | -122 |
| trifluoromethyl | -21 | -136 |
| methylthio | -18 | -131 |
| isopropyl | -15 | -126 |
| cyanomethyl | -2 | -125 |
| H | 0 | -136 |
| dimethylphosphino | 2 | -115 |
| methoxy | 6 | -136 |
| 4-pyridyl | 15 | -110 |
(R = H: 66 kJ/mol)